Isomers by computed energy, kcal/mol (gas phase, no zero-point energy; best shapes found; from a machine-learned potential)

C=C/C=C\C=C/C(C)C=C  0.0
C=C[C@@H](C)/C=C1\C=C[C@@H]1C  10.5 ± 0.4
C=CC(C)C=C=C/C=C\C  12.6 ± 0.4

CCC(C)=C=CN=C=O  0.0
CC#C/C=N\C(=O)CC  9.4 ± 0.6
CCC1=NC=C=C(C)O1  30.1 ± 0.7

COC(=O)/C=N/C1(O)CCCO1  0.0
COC(=O)/C=N/C(=O)CCCO  0.0
COC(=O)/C=[NH+]/C([O-])=C/CCO  25.8 ± 2.2

CCC(C=O)/C=N/C  0.0
C/C=C(\C=N\C)CO  4.4 ± 0.6
C=N/C=C(\CC)OC  14.1 ± 0.6
CCC(=C=NC)CO  16.6 ± 0.6
CCC1(/C=N/C)CO1  17.6 ± 0.6

C=CCCC(=N)C(C)C  0.0
C=C1CCC1(N)C(C)C  8.3 ± 0.6
CC(C)[C@@]12CC[C@]1(C)N2  15.2 ± 0.6

CC1=NCCO1  0.0
C/C=N\C(C)=O  1.9 ± 0.4
C=C/N=C(/C)O  8.5 ± 0.4
C=C(O)/N=C\C  18.6 ± 0.4